Computed reactions and their energies (gas phase, no zero-point energy; reactants and products apart; closed-shell steps only; ±0.5 kcal/mol)

reactant: C[C:1]#[C:2]CBO.NCCC1=[CH:3][NH:4]1
product: C/[CH:1]=[C:2](\CBO)[CH:3]1C(CCN)=[N:4]1
bonds: broken N4-H5; formed C1-H5, C2-C3
reaction energy: -69.1 kcal/mol

reactant: Cl/C=C1\CC(=[CH2:1])[CH2:2][CH2:3]C1=[NH:4]
product: Cl/C=C1\CC(=[CH2:2])[CH2:1][NH:4]C1=[CH2:3]
bonds: broken C2-C3; formed C1-N4
reaction energy: 10.7 kcal/mol

reactant: N=C1CC[C:2](=[CH2:1])C/[C:3]1=[CH:4]\Cl
product: N=C1CC[C@:2]23C[C@:3]12[C@@H:4](Cl)[CH2:1]3
bonds: formed C1-C4, C2-C3
reaction energy: 20.0 kcal/mol

reactant: C=C1C/C(=C\Cl)[C:2](=[NH:3])[CH2:1]C1
product: C=C(C/C(=C\Cl)[C:2]#[N:3])C[CH3:1]
bonds: broken C1-C2, N3-H4; formed C1-H4
reaction energy: 4.5 kcal/mol

reactant: C=N[C:1]1(C)N=C[CH2:2]1
product: C=N/[C:1](C)=N/C=[CH2:2]
bonds: broken C1-C2
reaction energy: -7.3 kcal/mol

reactant: C[C:2]1(N=[CH2:1])CC=[N:3]1
product: C[C:2]1=N[CH2:1][N:3]=CC1
bonds: broken C2-N3; formed C1-N3
reaction energy: -28.6 kcal/mol

reactant: C[C:3]1([N:2]=[CH2:1])C[CH:4]=N1
product: C[C:3]1=N[CH2:4]C1.[CH:1]#[N:2]
bonds: broken C1-H5, N2-C3; formed C4-H5
reaction energy: 3.5 kcal/mol

reactant: C=N[C:1]1(C)[CH2:2][CH:3]=[N:4]1
product: C=N[C:1](C)=[CH2:2].[CH:3]#[N:4]
bonds: broken C1-N4, C2-C3
reaction energy: 2.5 kcal/mol

reactant: C=[N:1][C:2]1(C)C[CH:3]=N1
product: C=[N:1][CH:3]1C[C:2](C)=N1
bonds: broken N1-C2; formed N1-C3
reaction energy: -2.7 kcal/mol